Easiest reactions found, calculated (gas phase, electronic energies; products apart; ±2 kJ/mol)

reaction, barrier, reaction energy (kJ/mol)
CC([SiH3])CC(=O)C=O >> CC1CC(=O)CO[SiH2]1  165  -168
CC([SiH3])CC(=O)C=O >> C[C@@H]1C[C@@H](C=O)O[SiH2]1  198  -145
CC([SiH3])CC(=O)C=O >> CC([SiH3])C[C]O.[C-]#[O+]  270  +222
CC([SiH3])CC(=O)C=O >> CC([SiH3])/C=C(/O)C=O  295  +6
CC([SiH3])CC(=O)C=O >> C[C@@H]1CC(=O)[C@H](O)[SiH2]1  315  -59
CC([SiH3])CC(=O)C=O >> CC([SiH3])/C=C(\O)C=O  316  -6